Computed reactions and their energies (electronic energies, gas phase; reactants and products apart; closed-shell steps only; from a machine-learned potential, ±0.8 kcal/mol)

reaction, reaction energy (kcal/mol)
C=C/C=C\CCO.CN(C)C>>C#CCCO.C=C.CN(C)C,+39.1